Computed activation energies (electronic energies, gas phase; relative to separate molecules; closed-shell steps only; machine-learned potential)

CC(=O)NCCl.O=NCC(S)S

| product | barrier (kcal/mol) |
|---|---|
| C[C@@](O)(NCCl)S[C@H](S)CN=O | 28.5 ± 0.8 |

CC(=O)/C=C/CS

| product | barrier (kcal/mol) |
|---|---|
| C/C(O)=C/C1CS1 | 35.4 ± 0.5 |
| CC(=O)CC1CS1 | 53.0 ± 0.5 |
| C=C(O)/C=C/CS | 67.9 ± 0.5 |

N#CC/C=C/c1cccc(F)c1

| product | barrier (kcal/mol) |
|---|---|
| Fc1cccc(C2C=CC=N2)c1 | 75.5 ± 2.2 |

O=C(F)N1CN1.Oc1nc(O)c(F)o1

| product | barrier (kcal/mol) |
|---|---|
| Oc1nc(OC(O)(F)N2CN2)c(F)o1 | 38.8 ± 1.0 |
| O=C(F)N1N[C@@H]1[C@]1(F)O[C@@H](O)N=C1O | 56.0 ± 1.0 |

CCSC1NO1.F[SiH2]C1CC1

| product | barrier (kcal/mol) |
|---|---|
| C1CC1.CCSC1ON1[SiH2]F | 56.1 ± 0.8 |

CO/C=C/c1cccc([N+](=O)[O-])c1

| product | barrier (kcal/mol) |
|---|---|
| CO/C=C/c1cccc(ON=O)c1 | 66.8 ± 0.9 |